Computed reactions, easiest found (gas phase, no zero-point energy; products apart; ±0.6 kcal/mol)

**O=C(S)C1(CS)CC1**

| product | barrier (kcal/mol) | reaction energy (kcal/mol) | kind |
|---|---|---|---|
| OC(=S)C1(CS)CC1 | 30.9 | +2.6 | [1,3] hydrogen shift |
| OC1(S)SCC12CC2 | 51.7 | +17.5 |  |
| CCC1(CS)SC1=O | 53.2 | +1.3 |  |
| C=S.OC(S)=C1CC1 | 60.4 | +59.4 |  |

**CNSC(C)=C(C)C**

| product | barrier (kcal/mol) | reaction energy (kcal/mol) | kind |
|---|---|---|---|
| C=N.CC(=S)C(C)C | 41.2 | +10.1 |  |
| C/N=[S+]/[C-](C)C(C)C | 75.4 | +19.2 | [1,4] hydrogen shift |